Isomers by computed energy, kcal/mol (gas phase, no zero-point energy; best shapes found; machine-learned potential, ±0.7 kcal/mol)

isomer,energy
OC1=C(Cl)C=CNCC1F,0.0
OC1=C(Cl)CC=NCC1F,3.6
C=C(F)/C(O)=C(/Cl)CC=N,15.1
OC1=C(F)CN[C@H]2C[C@@]12Cl,18.3